Computed reactions, easiest found (gas phase, electronic energies; reactants and products apart; closed-shell steps only; machine-learned potential)

reaction, barrier, reaction energy (kcal/mol)
C=C(Cl)C=O.OCCC(S)Br>>O=C[C@H](Cl)COCC[C@H](S)Br  44.7 ± 0.8  -14.1 ± 0.8
C=C(Cl)C=O.OCCC(S)Br>>C[C@](Cl)(C=O)OCC[C@H](S)Br  55.2 ± 0.8  -18.5 ± 0.8
C=C(Cl)C=O.OCCC(S)Br>>O/C=C(/Cl)CC(S)(Br)CCO  56.8 ± 0.8  -13.8 ± 0.8
C=C(Cl)C=O.OCCC(S)Br>>C=CCl.O=COCCC(S)Br  68.1 ± 0.8  -10.0 ± 0.8
C=C(Cl)C=O.OCCC(S)Br>>O=C[C@H](Cl)C[C@@](S)(Br)CCO  80.0 ± 0.8  -19.6 ± 0.8
C/N=C(\Cl)OCOC>>C/N=C1\COCO1.Cl  68.7 ± 0.6  2.4 ± 0.6
C/N=C(\Cl)OCOC>>C=O.CN(C)C(=O)Cl  74.7 ± 0.6  -6.4 ± 0.6
C/N=C(\Cl)OCOC>>CNC1(Cl)COCO1  81.3 ± 2.1  -9.2 ± 0.6
C/N=C(\Cl)OCOC>>C/N=C\Cl.COC=O  82.6 ± 0.6  -2.8 ± 0.6
C/N=C(\Cl)OCOC>>CN[C]Cl.COC=O  85.2 ± 0.6  26.3 ± 0.6
C/N=C(\Cl)OCOC>>C.C/N=C(\Cl)OC=O  88.3 ± 2.1  -6.1 ± 0.6
C/N=C(\Cl)OCOC>>C/N=C(\Cl)COCO  107.6 ± 0.6  -4.5 ± 0.6
CC(CC(C)(C)C)OC(=O)CF>>C/C=C/C(C)(C)C.O=C(O)CF  49.5 ± 0.8  16.4 ± 0.8
CC(CC(C)(C)C)OC(=O)CF>>C=CCC(C)(C)C.O=C(O)CF  52.0 ± 0.8  18.3 ± 0.8
CC(CC(C)(C)C)OC(=O)CF>>CC(O)CC(C)(C)CC(=O)CF  84.0 ± 0.8  11.6 ± 0.8
CC(CC(C)(C)C)OC(=O)CF>>CC(CC(C)(C)C)OCC(=O)F  90.4 ± 0.9  4.5 ± 0.8
NC[C@H]1C=NS[C@@H]1N>>C=N.NC1C=CNS1  51.4 ± 0.6  33.5 ± 0.6
NC[C@H]1C=NS[C@@H]1N>>N.NCc1cnsc1  53.9 ± 0.6  -5.8 ± 0.6
NC[C@H]1C=NS[C@@H]1N>>C=C1C=NSC1N.N  55.2 ± 0.6  11.8 ± 0.6
NC[C@H]1C=NS[C@@H]1N>>N=CC(/C=N\S)CN  60.3 ± 0.6  18.6 ± 0.6
NC[C@H]1C=NS[C@@H]1N>>N=CC(CN)CN=S  63.5 ± 0.6  35.8 ± 2.1
NC[C@H]1C=NS[C@@H]1N>>C=N.NC1CC=NS1  101.8 ± 0.6  22.3 ± 0.6
ClCC1=CCO1.FC1=CCN1>>FC1=NC[C@H]1[C@@]1(CCl)CCO1  22.8 ± 0.8  -45.4 ± 0.8
ClCC1=CCO1.FC1=CCN1>>FC1=NC[C@H]1[C@H]1CO[C@@H]1CCl  26.0 ± 0.8  -43.5 ± 0.8
ClCC1=CCO1.FC1=CCN1>>F[C@]1([C@@H]2CO/C2=C/Cl)CCN1  36.6 ± 0.8  -41.3 ± 0.8
ClCC1=CCO1.FC1=CCN1>>Cl.FC1=NCC1CC1=CCO1  38.2 ± 0.8  -23.4 ± 0.8
CC(N)(Cl)O/C=C\CF>>CC(=N)O/C=C\CF.Cl  17.4 ± 0.6  7.8 ± 0.6
CC(N)(Cl)O/C=C\CF>>CC(=N)Cl.O=CCCF  35.2 ± 0.6  3.6 ± 0.6
CC(N)(Cl)O/C=C\CF>>C=C(N)Cl.O=CCCF  47.2 ± 0.7  13.1 ± 0.6
CC(CO)OC(=O)CCC(=O)O>>C[C@H]1CO[C@@](O)(CCC(=O)O)O1  45.8 ± 0.5  7.6 ± 0.5
CC(CO)OC(=O)CCC(=O)O>>C/C=C\O.O=C(O)CCC(=O)O  54.3 ± 0.5  16.1 ± 0.5
CC(CO)OC(=O)CCC(=O)O>>C[C@H](CO)O[C@]1(O)CC=C(O)O1  55.7 ± 0.5  37.1 ± 0.5
CC(CO)OC(=O)CCC(=O)O>>C=CCO.O=C(O)CCC(=O)O  58.1 ± 0.5  21.8 ± 0.5
CC(CO)OC(=O)CCC(=O)O>>CC(CO)OC1=CCC(O)(O)O1  61.1 ± 0.5  36.2 ± 0.5
CC(CO)OC(=O)CCC(=O)O>>C=C(C)OC(=O)CCC(=O)O.O  80.9 ± 0.5  15.0 ± 0.5
CC(CO)OC(=O)CCC(=O)O>>C=COC(=O)CCC(=O)O.CO  91.5 ± 2.1  30.9 ± 0.5
CC(CO)OC(=O)CCC(=O)O>>C=O.CCOC(=O)CCC(=O)O  101.7 ± 0.5  21.9 ± 0.5
CC(C)OC1(C)CO1>>CC(C)OC(C)C=O  46.2 ± 0.3  -14.5 ± 0.3
CC(C)OC1(C)CO1>>C=C(CO)OC(C)C  51.4 ± 0.3  -6.6 ± 0.3
CC(C)OC1(C)CO1>>CC(=O)COC(C)C  63.7 ± 0.3  -18.5 ± 0.3
CC(C)OC1(C)CO1>>C=CC.CC1(O)CO1  65.3 ± 0.3  17.4 ± 0.3
CC(C)OC1(C)CO1>>CCC(=O)OC(C)C  68.5 ± 2.0  -41.5 ± 0.3
CC(C)OC1(C)CO1>>C=C1CO1.CC(C)O  79.6 ± 0.3  31.2 ± 0.3
C=CSC(=C/C)/C(O)=C/O>>C/C=C1/S[C@H]2C[C@]1(O)[C@@H]2O  44.8 ± 2.1  -4.6 ± 0.7
C=CSC(=C/C)/C(O)=C/O>>C/C=C1/SC(C)O/C1=C\O  60.5 ± 0.7  -8.0 ± 0.7
C=CSC(=C/C)/C(O)=C/O>>CC#C/C(O)=C/O.CC=S  62.2 ± 0.7  32.4 ± 0.7
CN1OC1C=N.O=C=C=C=CS>>CN1OC1/C=[NH+]\C(C#C[O-])=C\S  13.8 ± 0.8  -10.2 ± 0.8
CN1OC1C=N.O=C=C=C=CS>>CN1O[C@H]1[C@@H]1N[C@@H](S)C#CC1=O  26.1 ± 0.8  -4.7 ± 0.9
CN1OC1C=N.O=C=C=C=CS>>CN1O[C@H]1[C@H]1N[C@H](S)C#CC1=O  26.9 ± 0.8  -5.0 ± 0.9
Cc1n[nH]oc1=O.NC1CC=C1O>>CC1=NNO[C@]1(O)[C@@H]1C[C@@H](N)C1=O  23.3 ± 0.9  -13.7 ± 0.9
Cc1n[nH]oc1=O.NC1CC=C1O>>CC1=NNO[C@]1(O)OC1=CC[C@H]1N  37.9 ± 0.9  0.6 ± 0.9
Cc1n[nH]oc1=O.NC1CC=C1O>>C[C@H]1C(=O)ONN1[C@@]1(O)C=C[C@H]1N  50.4 ± 0.9  0.9 ± 0.9
Cc1n[nH]oc1=O.NC1CC=C1O>>CC1=NNO[C@H]1O[C@]1(O)C=C[C@H]1N  57.6 ± 0.9  5.3 ± 0.9
CC(C)CC1C=N1>>[C-]#[N+]CCC(C)C  41.9 ± 0.5  -22.4 ± 0.5
CC(C)CC1C=N1>>CC(C)CCC#N  42.6 ± 2.1  -45.0 ± 0.5
CC(C)CC1C=N1>>C=C(C)CC1CN1  46.8 ± 0.5  -7.9 ± 0.5
CC(C)CC1C=N1>>CC(C)/C=C\C=N  50.3 ± 2.1  -25.5 ± 0.5